Easiest reactions found, calculated (gas phase, no zero-point energy; products apart; closed-shell steps only; machine-learned potential)

# C=C1C(=O)C1O
* C=C=C(O)C=O, barrier 38 ± 1 kJ/mol   ΔE = -117 ± 1 kJ/mol
* C=CC(O)=C=O, barrier 241 ± 1 kJ/mol   ΔE = -115 ± 1 kJ/mol


# CC(=N)C#CF
* C=C(N)C#CF, barrier 284 ± 2 kJ/mol   ΔE = 16 ± 2 kJ/mol
* N=C1C/C1=C/F, barrier 316 ± 9 kJ/mol   ΔE = 15 ± 2 kJ/mol
* C#CF.CC#N, barrier 347 ± 2 kJ/mol   ΔE = 31 ± 2 kJ/mol
* N=C=C1CC1F, barrier 362 ± 2 kJ/mol   ΔE = -2 ± 2 kJ/mol
* C#CF.C=C=N, barrier 378 ± 2 kJ/mol   ΔE = 147 ± 2 kJ/mol
* CC1=NC/1=C/F, barrier 385 ± 2 kJ/mol   ΔE = 12 ± 2 kJ/mol
* C.N#CC#CF, barrier 440 ± 2 kJ/mol   ΔE = 32 ± 2 kJ/mol


# CC[C@@H]1C[C@H]1/C=C/C1CCC1
* C=C[C@H](C)/C=C/[C@@H]1C[C@H]1CC, barrier 334 ± 9 kJ/mol   ΔE = -11 ± 2 kJ/mol
* C=C(/C=C/[C@@H]1C[C@H]1CC)CC, barrier 337 ± 9 kJ/mol   ΔE = -33 ± 2 kJ/mol


# CCC(C)(C)/C(C)=C/NC
* C=C.CNCC(C)=C(C)C, barrier 266 ± 3 kJ/mol   ΔE = 125 ± 3 kJ/mol


# F/C=C/C1CC1
* C=C/C=C\CF, barrier 251 ± 2 kJ/mol   ΔE = -32 ± 2 kJ/mol
* CCC=C=CF, barrier 270 ± 9 kJ/mol   ΔE = 32 ± 2 kJ/mol
* C=C(C)/C=C/F, barrier 297 ± 9 kJ/mol   ΔE = -49 ± 2 kJ/mol


# C=C(C)N(CC)C(N)=O
* CC[N+](C(=N)[O-])=C(C)C, barrier 160 ± 3 kJ/mol   ΔE = 90 ± 3 kJ/mol
* C=C(C)[NH+](CC)C(=N)[O-], barrier 200 ± 3 kJ/mol   ΔE = 118 ± 3 kJ/mol
* C=C(C)NCC.N=C=O, barrier 201 ± 3 kJ/mol   ΔE = 79 ± 3 kJ/mol
* C=C.CC(C)=NC(N)=O, barrier 245 ± 3 kJ/mol   ΔE = 76 ± 3 kJ/mol
* C=C([CH2-])[NH+](CC)C(N)=O, barrier 326 ± 3 kJ/mol   ΔE = 251 ± 3 kJ/mol
* C=C.C=C(C)NC(N)=O, barrier 351 ± 3 kJ/mol   ΔE = 84 ± 3 kJ/mol


# C[Si](C)(C)/C=C/[C@@H]1C[C@@H]1C(F)F
* C[Si](C)(C)C/C=C/CC=C(F)F, barrier 255 ± 4 kJ/mol   ΔE = -1 ± 4 kJ/mol
* C=C(C/C=C/[Si](C)(C)C)C(F)F, barrier 293 ± 9 kJ/mol   ΔE = -17 ± 4 kJ/mol
* C[Si](C)(C)/C=C/C(F)C/C=C/F, barrier 319 ± 4 kJ/mol   ΔE = 13 ± 4 kJ/mol
* C[Si](C)(C)/C=C/C1C/C1=C\F.F, barrier 321 ± 4 kJ/mol   ΔE = 131 ± 4 kJ/mol
* CC(C=C(F)F)/C=C/[Si](C)(C)C, barrier 338 ± 9 kJ/mol   ΔE = 4 ± 4 kJ/mol
* C[Si](C)(C)[C@@H]1C[C@@H]2C[C@@H]2C1(F)F, barrier 448 ± 4 kJ/mol   ΔE = -69 ± 4 kJ/mol


# COC(=O)[C@@H]1C[C@@H]1/C=C/C(C)(C)C
* COC1=CCC=CC(C(C)(C)C)O1, barrier 149 ± 2 kJ/mol   ΔE = 67 ± 2 kJ/mol